Easiest reactions found, calculated (gas phase, electronic energies; relative to separate molecules; from a machine-learned potential)

product, barrier, reaction energy (kcal/mol)

Reactions of CCC1=CCC1.O=NC1NS1
CCC1(N2SC2N=O)CCC1	42.8 ± 0.8	-24.0 ± 0.8
CC[C@H]1CC[C@@H]1N1S[C@@H]1N=O	52.6 ± 0.8	-23.1 ± 0.8
Reactions of C=C(CC)/C(C)=C(/C)N
CC/C(C)=C(\C)C(C)=N	28.6 ± 0.6	-2.3 ± 0.6
C/C(N)=C(\C)C1(C)CC1	81.7 ± 2.1	+7.0 ± 0.6